Calculated reaction path (electronic energies, gas phase; machine-learned potential, ±1.2 kcal/mol)

C=C=C(CC)C1=CC1 → C=CC1=C(CC)C1=C

Start (Å)
C -2.92 -0.62 0.90
C -1.71 -0.26 0.57
C -0.49 0.12 0.25
C 0.61 0.28 1.27
C 1.68 -0.79 1.13
C -0.15 0.38 -1.14
C -0.43 0.39 -2.41
C 0.92 0.93 -2.04
H -3.67 0.12 1.14
H -3.20 -1.66 0.93
H 1.06 1.27 1.13
H 0.17 0.26 2.27
H 2.49 -0.63 1.84
H 2.10 -0.79 0.13
H 1.26 -1.78 1.32
H -1.11 0.19 -3.21
H 1.10 2.00 -2.06
H 1.81 0.33 -2.24

Saddle point (Å), 39.3 kcal/mol above the start
C -2.61 0.28 1.01
C -1.43 -0.18 0.67
C -0.12 -0.13 0.29
C 0.98 -0.52 1.25
C 1.49 -1.93 1.00
C 0.15 0.33 -0.97
C 0.11 0.65 -2.24
C 0.06 2.09 -2.29
H -2.76 1.35 1.15
H -3.46 -0.37 1.15
H 1.79 0.20 1.14
H 0.59 -0.43 2.27
H 2.29 -2.19 1.70
H 1.89 -2.03 -0.01
H 0.69 -2.65 1.12
H -0.06 -0.00 -3.09
H -0.75 2.59 -2.80
H 0.65 2.66 -1.58

Product (Å), -13.4 kcal/mol from the start
C -2.45 -1.14 -0.39
C -1.34 -0.39 -0.33
C -0.08 -0.04 0.25
C 0.93 -0.33 1.29
C 1.05 -1.83 1.56
C -0.49 0.67 -0.79
C -0.26 1.74 -1.73
C 0.78 2.58 -1.64
H -3.19 -0.96 -1.15
H -2.62 -1.93 0.32
H 1.89 0.09 1.00
H 0.63 0.18 2.21
H 1.77 -2.03 2.35
H 1.37 -2.36 0.67
H 0.08 -2.23 1.86
H -0.99 1.86 -2.52
H 0.92 3.37 -2.35
H 1.51 2.47 -0.84

Changing bonds at start, saddle and product (Å; atoms numbered as listed): C6-C8 1.51, 2.21, 2.44; C2-C6 2.40, 2.33, 1.44